Calculated reactions, lowest barriers found (gas phase, no zero-point energy; relative to separate molecules; ±1.5 kJ/mol)

From C=C=CS.S

| product | barrier (kJ/mol) | reaction energy (kJ/mol) |
|---|---|---|
| [CH2-]/C(S)=C/[SH2+] | 154 | 99 |
| C/C(S)=C/S | 192 | -157 |
| C/C(S)=C\S | 203 | -148 |
| C=C(S)CS | 215 | -146 |